[1,3] shift of a group, calculated (electronic energies, gas phase; closed-shell steps only; from a machine-learned potential)

(reaction energy, barrier; kcal/mol)
- FC1=CC(Cl)SC1 → FC1(/C=C/Cl)CS1: 17.6 ± 0.5, 54.8 ± 0.5
- CC1=C(C)[C@@]2(N)C[C@@H]1O2 → CC1=C(N)C[C@@H]2O[C@]12C: -18.8 ± 0.6, 15.7 ± 0.6
- SCC1CC=CN1 → N=C[C@@H]1C[C@@H]1CS: 15.3 ± 0.5, 69.3 ± 2.1
- CC1=C[C@@H]2O[C@@H]2C1 → C[C@@]12C=CO[C@@H]1C2: 3.4 ± 0.3, 50.6 ± 2.0
- O=C(C[SiH3])NO → C=C(NO)O[SiH3]: 2.2 ± 0.4, 30.9 ± 0.4
- C=C=C(SC)C(C)(S)CCC → C=C(C)C(=S)C(C)(S)CCC: -15.1 ± 0.8, 75.0 ± 0.8